Easiest reactions found, calculated (electronic energies, gas phase; reactants and products apart; closed-shell steps only; machine-learned potential)

C#CCCC#N.[SiH4]

| product | barrier (eV) | reaction energy (eV) | kind |
|---|---|---|---|
| C=C1CC/C1=N/[SiH3] | 2.13 ± 0.02 | -1.39 ± 0.02 |  |
| C#CCC/C=N/[SiH3] | 2.25 ± 0.02 | -0.84 ± 0.02 | addition |
| N#CCC/C=C/[SiH3] | 2.36 ± 0.02 | -1.88 ± 0.02 | addition |
| C=C([SiH3])CCC#N | 2.43 ± 0.02 | -1.83 ± 0.02 | addition |
| C#CCC([SiH3])C#N.[H][H] | 3.35 ± 0.02 | 0.32 ± 0.02 |  |

C#N.N#CCOC(F)(F)F

| product | barrier (eV) | reaction energy (eV) | kind |
|---|---|---|---|
| N=CN=C=COC(F)(F)F | 2.00 ± 0.03 | 0.91 ± 0.03 | addition |
| [C-]#[N+]C(=N)COC(F)(F)F | 2.72 ± 0.03 | 0.27 ± 0.03 | addition |
| C=NN=C=COC(F)(F)F | 2.80 ± 0.03 | 1.90 ± 0.03 | addition |
| N#CC/N=C\OC(F)(F)F | 3.46 ± 0.03 | -0.50 ± 0.03 |  |
| N#CCO/C=N\C(F)(F)F | 4.25 ± 0.03 | -0.24 ± 0.03 |  |

F.N#CCCO

| product | barrier (eV) | reaction energy (eV) | kind |
|---|---|---|---|
| N=C(F)CCO | 1.79 ± 0.02 | -0.12 ± 0.02 | addition |
| N#CCCF.O | 2.96 ± 0.02 | 0.04 ± 0.02 |  |

N.N#CCC1CCC1

| product | barrier (eV) | reaction energy (eV) | kind |
|---|---|---|---|
| N=C(N)CC1CCC1 | 2.52 ± 0.02 | -0.33 ± 0.02 | addition |

C[C@H]1C(=O)[C@@H]1[SiH3]

| product | barrier (eV) | reaction energy (eV) | kind |
|---|---|---|---|
| C/C=C/[SiH3].[C-]#[O+] | 1.40 ± 0.02 | -0.70 ± 0.02 | retro-[2+1] cycloaddition |

C=N[C@H]1C[C@@H](Br)C[C@@H]1C#CC

| product | barrier (eV) | reaction energy (eV) | kind |
|---|---|---|---|
| CC1=C=CCC(Br)C/C=N/C1 | 1.43 ± 0.03 | 0.08 ± 0.03 | [3,3] sigmatropic shift |
| CC1=C=C2C[C@H](Br)C[C@@H]2NC1 | 2.48 ± 0.03 | 0.30 ± 0.03 |  |

C#N.N#CCC1CCC1

| product | barrier (eV) | reaction energy (eV) | kind |
|---|---|---|---|
| N=CN=C=CC1CCC1 | 1.99 ± 0.03 | 0.83 ± 0.03 | addition |
| N#CC(C=N)C1CCC1 | 3.96 ± 0.03 | -0.27 ± 0.03 | addition |

O=C(Cc1ccc(C(F)(F)F)cc1)O[O-]

| product | barrier (eV) | reaction energy (eV) | kind |
|---|---|---|---|
| [O-]/C(=C/c1ccc(C(F)(F)F)cc1)OO | 0.56 ± 0.05 | -0.34 ± 0.05 | [1,4] hydrogen shift |
| O=C([O-])CC1=CC=C(C(F)(F)F)[C@H]2O[C@@H]12 | 1.09 ± 0.05 | -1.36 ± 0.05 |  |
| C=C([O-])OOc1ccc(C(F)(F)F)cc1 | 1.52 ± 0.05 | 0.77 ± 0.05 | [1,4] shift of a group |
| O=C([O-])CC1=C[C@H]2O[C@@]2(C(F)(F)F)C=C1 | 2.37 ± 0.05 | -1.24 ± 0.05 |  |